Easiest computed reactions found for N#CCCC(=O)Cl, by partner (gas phase, no zero-point energy; reactants and products apart; machine-learned potential, ±0.7 kcal/mol)

- hydroxylamine → Cl.N#CCCC(=O)NO (barrier 8.5 kcal/mol, reaction energy -11.1 kcal/mol)
- aniline → Cl.N#CCCC(=O)Nc1ccccc1 (barrier 10.3 kcal/mol, reaction energy -11.7 kcal/mol)
- dimethylborane → CB(C)/N=C\CCC(=O)Cl (barrier 10.9 kcal/mol, reaction energy -35.7 kcal/mol)
- formonitrile oxide → O=C(Cl)CCc1ncno1 (barrier 13.6 kcal/mol, reaction energy -54.7 kcal/mol)
- acetic acid → CC(=O)OC(O)(Cl)CCC#N (barrier 13.8 kcal/mol, reaction energy -3.9 kcal/mol)
- methanol → COC(=O)CCC#N.Cl (barrier 17.1 kcal/mol, reaction energy -14.6 kcal/mol)
- phosphaethene → CPO/C(Cl)=C\CC#N (barrier 26.5 kcal/mol, reaction energy -16.6 kcal/mol)
- 1,3-butadiene → N#CCCC1(Cl)CC=CCO1 (barrier 29.6 kcal/mol, reaction energy -20.8 kcal/mol)
- 2-methoxybutadiene → COC1=CCC(Cl)(CCC#N)OC1 (barrier 33.1 kcal/mol, reaction energy -20.4 kcal/mol)
- 1-methoxybutadiene → C=CC(COC)O/C(Cl)=C\CC#N (barrier 48.5 kcal/mol, reaction energy +7.6 kcal/mol)